Calculated relative energies of isomers, kcal/mol (electronic energies, gas phase; best shapes found; from a machine-learned potential, ±0.7 kcal/mol)

isomer,energy
CN(N)C#CC(=O)NCO,0.0
CN(N)C#CC(=O)OCN,3.3
CN(N)C#CC1(O)NCO1,33.1

isomer,energy
C/C=N\N=C1/CCN1C,0.0
C=NCCC1=NNC1C,12.6
C[C@H]1N=N[C@]12CCN2C,20.2

isomer,energy
CC(O)COC(=O)S,0.0
CC(O)COC(O)=S,6.7
C[C@H]1CO[C@](O)(S)O1,10.8

isomer,energy
CN1COC(C)(ON)/C1=C\O,0.0
C/C(ON)=C(\C=O)N(C)CO,5.3
C=C(ON)/C(=C\O)N(C)CO,11.9